[1,3] shift of a group, calculated (electronic energies, gas phase; closed-shell steps only; from a machine-learned potential)

barrier, reaction energy in kcal/mol
- C/C=C(\CC)OC=S → CCC(=O)C(C)C=S: 45.7 ± 0.6, -11.3 ± 0.6
- C/C=C(\CC)OC=S → C/C=C(\CC)SC=O: 41.6 ± 0.6, -11.3 ± 0.6
- COC(=O)C1CCC1 → COC1=CCCCO1: 83.6 ± 2.0, 10.3 ± 0.3
- O=C[C@H]1CC[C@H]1Br → BrC1C=COCC1: 70.6 ± 2.1, -10.5 ± 0.5
- C#CN(C)CSN → CN=C=CCSN: 62.8 ± 2.1, -20.0 ± 0.5
- CN(CF)SC#CNO → CN(CF)SC(O)=C=N: 41.5 ± 2.1, -42.8 ± 0.6
- O=[N+]([O-])[C@H]1CC[C@@H]1C1CCC1 → [O-][N+]1=CCCC(C2CCC2)O1: 72.9 ± 2.2, 2.5 ± 0.8
- CC1CCN(C#N)BO1 → CC1CCN=C=NBO1: 79.4 ± 0.6, 19.1 ± 0.6
- CC1=C(O)CC1F → CC1=CCC1(O)F: 54.5 ± 0.5, -2.3 ± 0.5
- C#CC(CC)CN → CCC=C=CCN: 68.3 ± 0.5, -0.4 ± 0.5
- NC1=CN(F)C(=C=O)SCC1 → NC1=CN=C(C(=O)F)SCC1: 11.5 ± 0.8, -71.3 ± 0.8
- C[Si](C)(C)[C@H]1CC[C@@H]1[N+](=O)[O-] → C[Si](C)(C)C1CCC=[N+]([O-])O1: 73.0 ± 2.2, 4.9 ± 0.8
- CC(=O)[C@H]1CC[C@@H]1N(C)C → CC1=CCCC(N(C)C)O1: 35.4 ± 0.7, -9.3 ± 0.7
- COC[C@H]1CC[C@H]1[N+](=O)[O-] → COCC1CCC=[N+]([O-])O1: 75.7 ± 2.1, 3.5 ± 0.7
- C=C(Br)OC(=C)C(C)C → C=C(Br)CC(=O)C(C)C: 68.4 ± 0.6, -20.0 ± 0.6
- CO/C=C/COC=O → CC(C=O)COC=O: 78.9 ± 0.3, -17.6 ± 0.3
- C=CC(=N)NC(=O)C(=O)Br → C=CC(=N)OC(=N)C(=O)Br: 55.0 ± 0.7, 17.8 ± 0.7
- O=C(O)C[C@H]1CC[C@@H]1[N+](=O)[O-] → O=C(O)CC1C=[N+]([O-])OCC1: 68.7 ± 2.1, 6.7 ± 0.8
- CC(=O)[C@H]1CC[C@@H]1N → CC1=CCCC(N)O1: 39.5 ± 0.6, -11.9 ± 0.6
- O=C[C@H]1CC[C@@H]1C(=O)O → O=C(O)C1CCC=CO1: 50.0 ± 2.0, -6.1 ± 0.4
- CSCOCC#CN → C=C=C(N)OCSC: 63.9 ± 0.6, -4.2 ± 0.6
- CS(=O)C1CCC1S → C[S+]1[CH-]C(S)CCO1: 81.7 ± 0.6, 26.7 ± 0.6
- NCC/C=C\CS → C=CC(S)CCN: 58.8 ± 2.1, -0.2 ± 0.5
- C[C@H]1SCC=C(O)[C@@H]1C → C=C[C@]1(O)S[C@H](C)[C@H]1C: 56.6 ± 2.1, 16.0 ± 0.6
- S=N[C@H]1C[C@@H]1Cl → ClC1C=NSC1: 34.8 ± 2.2, -43.0 ± 2.0